Easiest reactions found, calculated (gas phase, no zero-point energy; products apart; ±0.6 kcal/mol)

Reactant: C=CNO[C@H](C)[C@@H](C)F
Product: CC(=O)C(C)F.CC=N
Barrier: 28 kcal/mol
Reaction energy: -34 kcal/mol

Reactant: C=CNO[C@H](C)[C@@H](C)F
Product: C/C=N/O[C@H](C)[C@@H](C)F
Barrier: 56 kcal/mol
Reaction energy: -14 kcal/mol

Reactant: C=CNO[C@H](C)[C@@H](C)F
Product: C=CNOC(C)C=C.F
Barrier: 61 kcal/mol
Reaction energy: 17 kcal/mol

Reactant: C=CNO[C@H](C)[C@@H](C)F
Product: C=CNO/C(C)=C/C.F
Barrier: 65 kcal/mol
Reaction energy: 13 kcal/mol